Lowest calculated barriers found (gas phase, no zero-point energy; ±4 kJ/mol)

From NCC(CC=O)Cc1ccc(F)cc1
- O[C@@H]1C[C@H](Cc2ccc(F)cc2)CN1: barrier 127 kJ/mol, ΔE -27 kJ/mol
- NC[C@@H]1C=CO[C@H]2C=C(F)C=C[C@@H]2C1: barrier 293 kJ/mol, ΔE 147 kJ/mol